Computed reactions and their energies (gas phase, electronic energies; reactants and products apart; from a machine-learned potential, ±0.6 kcal/mol)

**COCOCS(C)=O.Cl**
→ COCOCSC.OCl: reaction energy +26.4 kcal/mol
→ CCl.COCOCSO: reaction energy +0.2 kcal/mol